Isomers, calculated energies in kcal/mol (gas phase, electronic energies; best shapes found; ±0.7 kcal/mol)

isomer,energy
[NH+]#CCc1ccccc1,0.0
C#CCc1cccc[nH+]1,1.2
N=C[CH+]c1ccccc1,15.6
N=C=CC1C=C[CH+]C=C1,42.2
C1=C[C@@]23C=C[C@@H]1[NH+]=C2C3,58.3
[C]1CC2=C[CH+]C=CC2N1,60.1